Loss of formaldehyde, calculated (gas phase, no zero-point energy; closed-shell steps only; ±3 kJ/mol)

barrier in kJ/mol
OCC1=C=CC(O)CC1>>C=O.OC1C=C=CCC1  377
COP(OC)OCS(C)=O>>C=O.COPOCS(C)=O  388
COP(OC)OCC(C)C>>C=O.COPOCC(C)C  298
CCOCC(CO)SC>>C=O.CCOCCSC  389
COC1(C=S)CO1>>C=O.S/C=C1/CO1  217
COP(OC)OCP(C)C>>C=O.COPOCP(C)C  302